[R]C=CC#N with hydroxylamine (addition): calculated barriers against R (electronic energies, gas phase; relative to separate molecules; closed-shell steps only; lowest routes found)

R = 2-thienyl: N#C/C=C/c1cccs1.NO → N#CCC(NO)c1cccs1

| R | barrier (kJ/mol) | reaction energy (kJ/mol) |
|---|---|---|
| acetyl | 146 ± 3 | -84 ± 3 |
| methoxymethyl | 147 ± 3 | -94 ± 3 |
| oxiranyl | 164 ± 3 | -88 ± 3 |
| H | 164 ± 2 | -91 ± 2 |
| cyclopropyl | 166 ± 3 | -85 ± 3 |
| 4-aminophenyl | 170 ± 4 | -72 ± 4 |
| cyano | 171 ± 2 | -81 ± 2 |
| 2-thienyl | 171 ± 3 | -73 ± 3 |